Isomers by computed energy, kcal/mol (electronic energies, gas phase; best shapes found; ±0.5 kcal/mol)

isomer,energy
CC1(CCl)CCCO1,0
C/C(=C\CCO)CCl,12
C[C@H](CCl)[C@@H]1CCO1,21

isomer,energy
C=C(C)[N+](=O)[O-],0
C=C(C)ON=O,1
CC1=[N+]([O-])OC1,20

isomer,energy
C#CC/C=C/C=C/[SiH3],0
C#CC([SiH3])/C=C\C=C,2
C#CCC/C=C\C=[SiH2],19

isomer,energy
O=CCCCOC=O,0
O=COCC/C=C\O,7
O=CC1CCOCO1,16
O/C=C1\CCOCO1,24
O=C=CCCOCO,25
C=CC(C=O)OCO,28